Calculated reaction energies (gas phase, electronic energies; products apart; ±3 kJ/mol)

reactant: C#CN1CN(C(=C)F)C1
product: C#CN=C.C=NC(=C)F
reaction energy: 26 kJ/mol

reactant: C#CN1CN(C(=C)F)C1
product: C#CN1CN(C#C)C1.F
reaction energy: 143 kJ/mol